Calculated barriers (electronic energies, gas phase; relative to separate molecules; ±0.6 kcal/mol)

CC(C)[C:1](C[OH:4])([NH2:2])[Br:3]>>CC(C)[C:1](C[OH:4])=[NH:2].[BrH:3]
broken C1–Br3, N2–H5, O4–H6; formed Br3–H6, O4–H5
barrier 22.3 kcal/mol

CC(C)[C:1](N)(CO)[Br:2]>>CC(C)[C:1](=[NH2+])CO.[Br-:2]
broken C1–Br2
barrier 23.7 kcal/mol

CC(C)[C:1](N)([Br:2])[CH2:3][OH:4]>>CC(C)[C:1](N)([CH2:3][Br:2])[OH:4]
broken C1–Br2, C3–O4; formed C1–O4, Br2–C3
barrier 44.9 kcal/mol

C[CH:2]([CH3:1])[C:3](N)(CO)[Br:4]>>C[C@H:2]([C@:3](N)(CO)[CH3:1])[Br:4]
broken C1–C2, C3–Br4; formed C1–C3, C2–Br4
barrier 52.5 kcal/mol

---

C=CC[CH:2]1C[O:1]1.CN(C)[CH:4]=[CH2:3]>>C=CC[C@H:2]1C[O:1][C@H:4](N(C)C)[CH2:3]1
broken O1–C2; formed O1–C4, C2–C3
barrier 52.9 kcal/mol

C=CC[CH:2]1C[O:1]1.CN(C=[CH2:3])[CH3:4]>>C=CC[CH:2](C[OH:1])[CH2:3]/C=[N+](/C)[CH2-:4]
broken O1–C2, C4–H5; formed O1–H5, C2–C3
barrier 53.4 kcal/mol